Calculated reactions, lowest barriers found (gas phase, electronic energies; products apart; closed-shell steps only)

reaction, reaction energy, barrier (kcal/mol)
CBC(CN)(CS)OC>>C=S.CBC(CN)OC  +27.0 ± 0.6  92.0 ± 0.6
CBC(CN)(CS)OC>>C=N.CBC(CS)OC  +22.6 ± 0.6  93.2 ± 0.7
CC1=C(C)C1N=C=CN>>CC1=C[C@@]1(C)[C@@H](N)C#N  -28.6 ± 0.6  22.8 ± 0.6
CC1=C(C)C1N=C=CN>>CC1=C[C@@]1(C)[C@H](N)C#N  -27.9 ± 0.6  24.6 ± 0.7
CC1=C(C)C1N=C=CN>>C=C=C(C)/C=N\C=C\N  -25.7 ± 0.6  38.2 ± 0.7
CC1=C(C)C1N=C=CN>>CC1=C(C)/C(=C/N)N=C1  -77.4 ± 0.6  40.8 ± 0.7
CC1=C(C)C1N=C=CN>>C=C=C(C)/C=N/C=C\N  -35.1 ± 0.6  44.6 ± 0.7
CC1=C(C)C1N=C=CN>>C/C=C(C)/C=N/C#CN  -24.0 ± 0.6  68.3 ± 0.8
C=C(S)C(=C)CC>>CCC1=C(S)CC1  +4.8 ± 0.5  40.4 ± 0.5
C=C(S)C(=C)CC>>CC/C(C)=C1\CS1  +4.1 ± 0.5  43.3 ± 0.5
C=C(S)C(=C)CC>>C=C(CC)C(C)=S  -5.7 ± 0.5  52.4 ± 0.5
C=C(S)C(=C)CC>>C=C1SC1(C)CC  +2.2 ± 0.5  53.7 ± 0.5
C=C(S)C(=C)CC>>CCC1CCC1=S  +0.4 ± 0.5  58.3 ± 2.1
CC[Si@@H](OC)[C@](C)(N)Cl>>CC[SiH](OC)C(C)=N.Cl  +19.0 ± 0.6  24.0 ± 0.6
CC[Si@@H](OC)[C@](C)(N)Cl>>C=C(N)[SiH](CC)OC.Cl  +18.9 ± 0.6  27.8 ± 0.6
CC[Si@@H](OC)[C@](C)(N)Cl>>CC[Si-](OC)C(C)([NH3+])Cl  +55.9 ± 0.6  68.2 ± 0.6
CC[Si@@H](OC)[C@](C)(N)Cl>>C=C(Cl)[SiH](CC)OC.N  +19.3 ± 0.6  76.5 ± 0.6
CC[Si@@H](OC)[C@](C)(N)Cl>>C=C.CO[SiH2]C(C)(N)Cl  +35.3 ± 0.6  87.6 ± 0.6
CC1=CC(CF)NCC1>>C=C(C)/C=C/CF.C=N  +37.2 ± 0.6  57.6 ± 0.7
CC1=CC(CF)NCC1>>C/C(=C/C=C/F)CCN  +15.2 ± 0.6  72.1 ± 0.7
CC1=CC(CF)NCC1>>C=NC(CF)CC(=C)C  +19.5 ± 0.6  81.5 ± 0.7
CC1=CC(CF)NCC1>>C=NC(C=C(C)C)CF  +17.9 ± 0.6  110.2 ± 0.6
C/N=C\[C@@](C)(N)[C@@H](C)O>>C=CC(C)(N)/C=N\C.O  +16.4 ± 0.6  71.7 ± 0.6
C/N=C\[C@@](C)(N)[C@@H](C)O>>C=C(/C=N\C)C(C)O.N  +15.6 ± 0.6  78.0 ± 0.6
C/N=C\[C@@](C)(N)[C@@H](C)O>>C/N=C\C(C)N.CC=O  +15.4 ± 0.6  89.6 ± 0.6